Isomers, calculated energies in kcal/mol (electronic energies, gas phase; best shapes found; from a machine-learned potential, ±0.7 kcal/mol)

isomer,energy
C=NC1(F)C=C(Cl)[SiH2]CS1,0.0
C/N=C(F)/C=C(/Cl)[SiH2]C=S,10.2
C/N=C(F)\C=C(\Cl)[SiH2]C=S,15.6
C=N/C(F)=C/C(Cl)[SiH2]C=S,20.3